Computed barriers for different R in [R]NCC(=O)O (loss of carbon dioxide) (electronic energies, gas phase; products apart; closed-shell steps only; lowest routes found; from a machine-learned potential)

R = isopropyl: CC(C)NCC(=O)O → CNC(C)C.O=C=O

R,barrier / kcal/mol,reaction energy / kcal/mol
isopropyl,74.0 ± 0.6,-3.6 ± 0.6
methyl,74.3 ± 0.4,-3.5 ± 0.4
cyclopropyl,75.2 ± 0.6,-4.3 ± 0.6
aminomethyl,75.7 ± 0.5,-3.0 ± 0.5
hydroxymethyl,76.1 ± 0.5,-3.3 ± 0.5
trimethylsilyl,77.2 ± 0.6,-3.2 ± 0.6
4-methoxyphenyl,77.5 ± 0.9,-4.3 ± 0.9
carbamoyl,77.5 ± 0.6,-3.8 ± 0.6
4-aminophenyl,77.6 ± 0.8,-4.1 ± 0.8
methylthio,77.6 ± 0.5,-3.9 ± 0.5
fluoromethyl,77.7 ± 0.5,-4.8 ± 0.5
difluoromethyl,77.8 ± 0.6,-4.6 ± 0.6
isopropenyl,77.9 ± 0.6,-3.9 ± 0.6
fluoro,77.9 ± 0.4,-5.3 ± 0.4
silyl,78.0 ± 0.4,-4.0 ± 0.4
vinyl,78.1 ± 0.5,-4.1 ± 0.5
4-fluorophenyl,78.1 ± 0.8,-4.3 ± 0.8
acetyl,78.1 ± 0.6,-3.8 ± 0.6
2-hydroxyethyl,78.2 ± 0.6,-3.7 ± 0.6
dimethylphosphino,78.3 ± 0.6,-3.4 ± 0.6
2-thienyl,78.3 ± 0.7,-4.6 ± 0.7
4-chlorophenyl,78.3 ± 0.8,-4.3 ± 0.8
carboxy,78.3 ± 0.6,-4.7 ± 0.6
cyclobutyl,78.5 ± 0.6,-4.7 ± 0.6
dimethylamino,78.7 ± 0.6,-4.7 ± 0.6
acetamido,78.8 ± 0.6,-5.5 ± 0.6
benzyl,79.0 ± 0.8,-4.3 ± 0.8
4-cyanophenyl,79.1 ± 0.9,-4.6 ± 0.9
methoxymethyl,79.2 ± 0.6,-4.5 ± 0.6
2-oxopropyl,79.4 ± 0.6,-3.8 ± 0.6
tert-butyl,79.5 ± 0.6,-3.6 ± 0.6
cyano,79.6 ± 0.5,-5.5 ± 0.5
cyanomethyl,79.6 ± 0.6,-5.1 ± 0.6
oxiranyl,79.8 ± 0.6,-4.7 ± 0.6
2-furyl,79.9 ± 0.7,-5.7 ± 0.7
bromo,80.4 ± 0.4,-4.9 ± 0.4
chloro,80.5 ± 0.4,-5.0 ± 0.4
methoxy,80.9 ± 0.5,-4.6 ± 0.5
phenoxy,80.9 ± 0.8,-5.0 ± 0.8
trifluoromethyl,81.0 ± 0.6,-5.5 ± 0.6
amino,81.0 ± 0.4,-2.4 ± 0.4
mercapto,81.6 ± 0.4,-3.6 ± 0.4